Lowest calculated barriers found (gas phase, electronic energies; reactants and products apart; machine-learned potential)

CN(C#CO)OCCN

| product | barrier (eV) | reaction energy (eV) | kind |
|---|---|---|---|
| CN(C#C[O-])OCC[NH3+] | 0.43 ± 0.03 | 0.24 ± 0.03 | [1,8] hydrogen shift |
| CN1[C]C(O)NCCO1 | 2.05 ± 0.03 | -0.89 ± 0.03 |  |
| CN=C=C=O.NCCO | 2.20 ± 0.03 | -1.36 ± 0.03 |  |
| C[N+](=C=C[O-])OCCN | 2.36 ± 0.03 | -0.59 ± 0.03 | [1,2] hydrogen shift |


C1=CN2NC12.Oc1nccs1

| product | barrier (eV) | reaction energy (eV) | kind |
|---|---|---|---|
| N[C@H]1N=C[C@H]1n1ccsc1=O | 0.48 ± 0.09 | -3.25 ± 0.03 |  |
| c1csc(O[C@H]2CN3N[C@H]23)n1 | 1.98 ± 0.03 | -1.15 ± 0.03 | addition |


C=C=C=C(C)SC#CN

| product | barrier (eV) | reaction energy (eV) | kind |
|---|---|---|---|
| C=C(C#CC)C(N)=C=S | 0.91 ± 0.03 | -1.03 ± 0.03 | [3,3] sigmatropic shift |
| C=C=C=C=C.NC=C=S | 2.50 ± 0.03 | 1.16 ± 0.03 |  |


O=S(=O)(OCS)c1ccccc1

| product | barrier (eV) | reaction energy (eV) | kind |
|---|---|---|---|
| C=S.O=S(=O)(O)c1ccccc1 | 1.34 ± 0.04 | 0.74 ± 0.04 |  |


COS(=O)(=O)c1cccc(C(N)=O)c1

| product | barrier (eV) | reaction energy (eV) | kind |
|---|---|---|---|
| COS(=O)(=O)c1cccc(C(=N)O)c1 | 1.98 ± 0.04 | 0.51 ± 0.04 | [1,3] hydrogen shift |
| C=O.NC(=O)C1=CC(=S(=O)=O)CC=C1 | 3.06 ± 0.04 | 2.84 ± 0.04 | loss of formaldehyde |


C=CC/C(COC)=N/O

| product | barrier (eV) | reaction energy (eV) | kind |
|---|---|---|---|
| C=CCC(=C)N=O.CO | 2.03 ± 0.03 | 1.24 ± 0.03 | loss of methanol |